Calculated barriers (gas phase, electronic energies; closed-shell steps only; ±0.6 kcal/mol)

reaction, barrier (kcal/mol)
B/N=C(Br)/C(C)=C(\CC)NC>>BN1C(Br)=C(C)C1(CC)NC,27
CC1C/C(=N\O)NO1>>CC1CC(NO)=NO1,52
CC1C/C(=N\O)NO1>>C=CC/C(=N\O)NO,67
CC1C/C(=N\O)NO1>>C/C=C/C(=N\O)NO,79
CC1C/C(=N\O)NO1>>C[C@H]1C[C@H](N=O)NO1,80
CC1C/C(=N\O)NO1>>C=CONC(=C)NO,81
O=CC1(CCS)C=C1>>OC1SCCC12C=C2,45
O=CC1(CCS)C=C1>>C=CC1(C=O)C=C1.S,73